Substituent effects on [R]C(=O)CCC(=O)CF, computed (gas phase, no zero-point energy; lowest routes found; machine-learned potential, ±0.7 kcal/mol)

R = allyl: C=CCC(=O)CCC(=O)CF → C=CCC1(O)CC=C(CF)O1

R,barrier / kcal/mol,reaction energy / kcal/mol
methyl,43.0,+7.6
H,45.5,+5.1
allyl,46.4,+6.7
methoxycarbonyl,47.5,+1.3
cyano,48.2,+6.8